Computed reactant, transition state and product (gas phase, electronic energies; from a machine-learned potential, ±0.6 kcal/mol)

CC[C@]1(Cl)OC[C@@H]1F → C/C=C(\Cl)C(F)CO

Reactant (Å):
C 0.4 -0.9 -2.0
C -0.6 -0.4 -1.0
C 0.1 0.5 0.1
Cl 0.7 2.0 -0.7
O 1.1 -0.1 0.8
C 0.5 0.1 2.0
C -0.7 0.8 1.4
F -1.9 0.1 1.5
H 1.2 -1.4 -1.5
H -0.1 -1.6 -2.7
H 0.9 -0.1 -2.6
H -1.0 -1.2 -0.4
H -1.4 0.2 -1.5
H 1.1 0.7 2.7
H 0.2 -0.8 2.5
H -0.9 1.9 1.6

Transition state (Å), 67.5 kcal/mol above it:
C 0.1 -0.7 -2.2
C -0.3 -0.5 -0.8
C 0.1 0.7 -0.1
Cl 1.2 1.8 -0.8
O 1.2 -0.5 1.2
C 0.0 -0.1 2.0
C -0.5 1.0 1.2
F -1.9 1.1 1.1
H 1.2 -0.6 -2.4
H -0.1 -1.7 -2.5
H -0.3 -0.0 -2.9
H 0.5 -1.0 0.1
H -1.2 -0.8 -0.5
H 0.3 0.1 3.1
H -0.7 -1.0 2.1
H -0.1 2.0 1.6

Product (Å), at -4.1 kcal/mol:
C -0.7 -0.2 -2.6
C -0.9 0.0 -1.1
C 0.1 0.4 -0.3
Cl 1.7 0.7 -0.8
O 1.8 -0.3 2.3
C 0.5 -0.5 2.1
C -0.2 0.6 1.2
F -1.5 0.6 1.5
H 0.2 0.2 -3.0
H -0.8 -1.3 -2.8
H -1.5 0.3 -3.2
H 2.3 -0.4 1.4
H -1.9 -0.1 -0.7
H 0.0 -0.4 3.1
H 0.2 -1.5 1.7
H 0.3 1.6 1.5

Changing bonds at start, saddle and product (Å; atoms numbered as listed): C2-H12 1.09, 1.29, 4.09; C3-O5 1.42, 2.06, 3.20; O5-H12 2.68, 1.42, 0.96


CN[C@@H](CSN)[C@@H](C)[SiH3] → CCC(CSN[SiH3])NC

Reactant (Å):
C -1.5 -0.9 2.4
N -1.3 0.1 1.5
C -0.8 -0.3 0.2
C -1.3 0.7 -0.9
S -0.9 0.4 -2.6
N 0.5 1.2 -2.9
C 0.7 -0.5 0.3
C 1.3 -1.5 -0.8
Si 1.7 1.0 0.5
H -0.5 -1.3 2.7
H -2.1 -1.8 2.0
H -2.0 -0.5 3.3
H -2.2 0.6 1.3
H -1.3 -1.3 -0.1
H -2.4 0.7 -0.8
H -0.9 1.7 -0.6
H 1.3 0.9 -2.4
H 0.5 2.2 -2.8
H 0.8 -1.0 1.2
H 0.7 -2.4 -0.8
H 1.2 -1.1 -1.8
H 2.3 -1.7 -0.6
H 0.9 2.3 0.6
H 2.6 1.2 -0.7
H 2.6 0.9 1.7

Transition state (Å), 74.6 kcal/mol above it:
C -1.3 -1.1 2.3
N -1.3 0.0 1.4
C -0.9 -0.3 0.0
C -1.5 0.9 -0.9
S -0.7 0.9 -2.5
N 0.9 1.3 -2.1
C 0.6 -0.5 -0.1
C 1.0 -1.7 -0.9
Si 1.7 1.4 0.0
H -0.3 -1.5 2.4
H -1.9 -1.9 1.9
H -1.6 -0.9 3.3
H -2.2 0.5 1.4
H -1.4 -1.2 -0.3
H -2.5 0.7 -1.0
H -1.3 1.8 -0.4
H 1.0 0.4 -1.0
H 1.0 2.3 -2.3
H 1.0 -0.6 0.9
H 0.6 -2.6 -0.5
H 0.7 -1.6 -1.9
H 2.1 -1.8 -0.9
H 0.8 2.5 0.4
H 2.9 1.7 -0.8
H 2.3 1.0 1.3

Product (Å), at -16.9 kcal/mol:
C -2.3 -1.8 1.6
N -1.8 -0.4 1.2
C -0.8 -0.4 0.2
C -0.5 1.0 -0.2
S 0.3 1.1 -1.8
N 0.9 2.7 -1.8
C 0.5 -1.2 0.6
C 0.6 -2.6 -0.0
Si 2.5 3.1 -1.3
H -1.5 -2.3 2.0
H -2.7 -2.3 0.7
H -3.1 -1.6 2.3
H -2.6 0.2 0.9
H -1.2 -0.9 -0.8
H -1.4 1.6 -0.2
H 0.2 1.4 0.6
H 1.3 -0.6 0.3
H 0.3 3.4 -2.2
H 0.5 -1.2 1.7
H -0.3 -3.2 0.3
H 0.6 -2.6 -1.1
H 1.5 -3.1 0.3
H 2.8 2.6 0.1
H 2.6 4.6 -1.4
H 3.5 2.5 -2.2

Bond lengths, start to saddle to product (Å; atoms in order): N6-H17 1.01, 1.45, 3.95; C7-Si9 1.89, 2.19, 5.10; N6-Si9 3.63, 2.29, 1.72; C7-H17 3.10, 1.29, 1.09


C/N=C/C(O)OCO → CN[C@H]1O[C@H]1OCO

Reactant (Å):
C -2.2 -0.5 2.3
N -1.2 -0.7 1.3
C -0.3 0.2 1.0
C 0.7 -0.0 -0.1
O 0.5 -1.3 -0.7
O 0.5 1.0 -1.0
C 1.1 0.9 -2.2
O 2.5 0.6 -2.0
H -2.1 -1.3 3.0
H -3.2 -0.5 1.9
H -2.0 0.5 2.8
H -0.3 1.1 1.6
H 1.7 0.0 0.3
H -0.3 -1.6 -0.3
H 0.7 0.1 -2.8
H 1.0 1.8 -2.7
H 2.6 -0.4 -2.0

Transition state (Å), 34.3 kcal/mol above it:
C -2.3 -0.4 1.9
N -1.1 -0.3 1.0
C -0.0 0.3 1.2
C 1.1 0.2 0.1
O 1.2 -1.1 -0.1
O 0.5 1.0 -1.0
C 1.0 0.5 -2.2
O 2.4 0.3 -2.2
H -2.4 -1.5 2.0
H -3.2 -0.0 1.4
H -2.0 0.1 2.8
H 0.1 0.7 2.2
H 2.0 0.7 0.5
H -1.1 -0.7 0.0
H 0.5 -0.5 -2.4
H 0.7 1.2 -2.9
H 2.5 -0.5 -1.7

Product (Å), at +17.0 kcal/mol:
C -2.2 -0.4 1.6
N -1.3 0.5 1.0
C 0.0 0.3 1.2
C 1.0 0.5 0.2
O 0.7 -0.8 0.6
O 0.5 0.9 -1.1
C 1.0 0.1 -2.1
O 2.4 0.0 -2.1
H -2.0 -1.5 1.3
H -3.2 -0.2 1.4
H -2.0 -0.4 2.7
H 0.3 0.4 2.2
H 2.0 0.9 0.4
H -1.5 0.6 -0.0
H 0.6 -0.9 -2.0
H 0.7 0.6 -3.0
H 2.7 -0.7 -1.6

Changing bonds at start, saddle and product (Å; atoms numbered as listed): O5-H14 0.97, 2.35, 2.69; N2-H14 2.02, 1.02, 1.01; C3-O5 2.39, 2.27, 1.48